Calculated reaction energies (gas phase, no zero-point energy; reactants and products apart; from a machine-learned potential, ±0.03 eV)

Reactant: C=C(C)OC(F)(F)F.CN
Product: CNC(C)(C)OC(F)(F)F
Reaction energy: -1.13 eV

Reactant: C=C(C)OC(F)(F)F.CN
Product: CNCC(C)OC(F)(F)F
Reaction energy: -0.79 eV

Reactant: C=C(C)OC(F)(F)F.CN
Product: C=C(C)OC(F)(F)NC.F
Reaction energy: -0.23 eV

Reactant: C=C(C)OC(F)(F)F.CN
Product: C.C=C(NC)OC(F)(F)F
Reaction energy: -0.09 eV